Computed reactions, easiest found (gas phase, electronic energies; products apart; ±0.03 eV)

product, barrier, reaction energy (eV)

**C=C[C@](C)(N=O)[C@H](C)OC**
C=CC(=C)C(C)OC.N=O	2.05	1.12
C#C.COC(C)/C(C)=N\O	2.65	0.91  (loss of acetylene)
C=CC(C)(C=C)N=O.CO	3.03	0.90  (loss of methanol)
C[C@@H]1CO[C@@H](C)[C@@]1(C)N=O	3.98	-0.92
CO[C@H]1CCC[C@]1(C)N=O	4.58	-0.76